Dissociation: 8 computed examples (gas phase, electronic energies; products in contact)

(barrier, reaction energy; kcal/mol)
CC[C@H]1[C@H](C)N[C@]1(Cl)NC | CC[C@@H]1/C(=[NH+]/C)N[C@H]1C.[Cl-] | 2.1 ± 0.7 | +1.2 ± 0.7
NC1=CC1(O)Br | [Br-].[NH2+]=C1C=C1O | 6.4 ± 0.5 | -13.3 ± 0.6
CCC(O)(Br)NS | CC/C(O)=[NH+]\S.[Br-] | 10.0 ± 0.5 | -5.1 ± 0.5
CNC(N)(O)S/C=C\O | C/[NH+]=C(\N)O.O/C=C\[S-] | 10.2 ± 0.6 | -2.0 ± 0.6
C=C1CN2CCC2(Br)N1 | C=C1CN2CCC2=[NH+]1.[Br-] | 13.4 ± 0.7 | +8.1 ± 0.7
C/C=C/NC(C)Br | C/C=C/[NH+]=C/C.[Br-] | 20.7 ± 0.5 | +5.2 ± 0.6
CN(N)/C(N=O)=N/CN | CN=[NH2+].NCN=C=N[O-] | 44.2 ± 2.1 | +43.3 ± 2.1
CCN(O)CC(F)=C=N | C=C(F)C#[NH+].CC[N-]O | 52.5 ± 2.1 | +49.9 ± 2.1